Loss of bromomethane, calculated (electronic energies, gas phase; products apart; closed-shell steps only; ±0.6 kcal/mol)

barrier, reaction energy in kcal/mol
C/C=C(/CC)C(C)(C)CBr → C=CC(CC)=C(C)C.CBr: 74.5, 17.6
COC(N)(Br)CN → CBr.NCC(N)=O: 55.3, -8.0
CC(C=N)C(=O)CBr → CBr.CC1C=NC1=O: 99.0, 26.3
CC/N=C(\Br)SC → CBr.CCN=C=S: 68.5, 6.0